Computed reactions, easiest found (electronic energies, gas phase; products apart; closed-shell steps only)

reactant: CCC(C)(C)CC(C)Br
product: Br.C/C=C/C(C)(C)CC
barrier: 48.0 ± 0.6 kcal/mol
reaction energy: 18.5 ± 0.7 kcal/mol

reactant: CCC(C)(C)CC(C)Br
product: Br.C=CCC(C)(C)CC
barrier: 51.1 ± 0.6 kcal/mol
reaction energy: 20.8 ± 0.7 kcal/mol


reactant: OC(Br)OC#CN=C1CC1
product: O=C=CN=C1CC1.O=CBr
barrier: 20.8 ± 0.7 kcal/mol
reaction energy: -24.9 ± 0.7 kcal/mol

reactant: OC(Br)OC#CN=C1CC1
product: Br.O=COC#CN=C1CC1
barrier: 27.3 ± 0.7 kcal/mol
reaction energy: 1.8 ± 0.7 kcal/mol

reactant: OC(Br)OC#CN=C1CC1
product: O=CBr.OC#CN=C1CC1
barrier: 47.3 ± 0.7 kcal/mol
reaction energy: 7.5 ± 0.7 kcal/mol

reactant: OC(Br)OC#CN=C1CC1
product: OC(Br)OC=C=NC1=CC1
barrier: 58.0 ± 0.7 kcal/mol
reaction energy: 4.2 ± 0.7 kcal/mol


reactant: O=N[C@@](O)(ON=S)[C@H]1ONS1
product: N=S.O=CC(O)(N=O)ON=S
barrier: 25.1 ± 2.2 kcal/mol
reaction energy: -16.0 ± 2.1 kcal/mol


reactant: CC(C)[C@]1(C)C[C@](C)(F)C1
product: CC1=CC(C)(C(C)C)C1.F
barrier: 61.0 ± 0.7 kcal/mol
reaction energy: 19.8 ± 0.7 kcal/mol